Easiest reactions found, calculated (gas phase, no zero-point energy; reactants and products apart)

reactant: OCCCN=C=S.[CH2-][S+](C)C
product: C[S+](C)CN([C-]=S)CCCO
barrier: 113 ± 3 kJ/mol
reaction energy: 65 ± 3 kJ/mol

reactant: OCCCN=C=S.[CH2-][S+](C)C
product: CC(CO)CN=C=S.[CH2-][SH+]C
barrier: 359 ± 9 kJ/mol
reaction energy: 11 ± 3 kJ/mol

---

reactant: C=NC/C(O)=C/O
product: O=C1CNCC1O
barrier: 175 ± 9 kJ/mol
reaction energy: -81 ± 2 kJ/mol

reactant: C=NC/C(O)=C/O
product: O[C@H]1CN2C[C@@]12O
barrier: 225 ± 2 kJ/mol
reaction energy: 79 ± 2 kJ/mol

reactant: C=NC/C(O)=C/O
product: C=[NH+][CH2-].O=C=CO
barrier: 259 ± 2 kJ/mol
reaction energy: 281 ± 2 kJ/mol

reactant: C=NC/C(O)=C/O
product: CN1CC1(O)C=O
barrier: 286 ± 2 kJ/mol
reaction energy: 26 ± 2 kJ/mol